Easiest reactions found, calculated (gas phase, electronic energies; relative to separate molecules; products apart, ions in contact; closed-shell steps only)

Start: C[C@H]1C(CF)=N[C@@H]1[SiH3]
1. C/C=C(CF)\N=C/[SiH3]; barrier 35.5 ± 0.6 kcal/mol; energy change -1.2 ± 0.6 kcal/mol
2. C/C=C/[SiH3].N#CCF; barrier 51.2 ± 2.1 kcal/mol; energy change +1.0 ± 0.6 kcal/mol
3. C[C@H]1/C(=C\F)N[C@@H]1[SiH3]; barrier 73.7 ± 0.6 kcal/mol; energy change +7.7 ± 0.6 kcal/mol
4. CC1=C(CF)N=C1.[SiH4]; barrier 85.3 ± 0.6 kcal/mol; energy change +63.3 ± 0.6 kcal/mol

Start: OCC(Cl)CCl
1. Cl.O/C=C/CCl; barrier 62.6 ± 0.4 kcal/mol; energy change +16.7 ± 0.4 kcal/mol
2. Cl.OC/C=C\Cl; barrier 63.6 ± 0.4 kcal/mol; energy change +21.9 ± 0.4 kcal/mol
3. Cl.ClCC1CO1; barrier 63.7 ± 0.4 kcal/mol; energy change +31.5 ± 0.4 kcal/mol
4. C=C(Cl)CO.Cl; barrier 68.9 ± 0.4 kcal/mol; energy change +19.9 ± 0.4 kcal/mol
5. C=C(Cl)CCl.O; barrier 72.5 ± 0.4 kcal/mol; energy change +14.4 ± 0.4 kcal/mol
6. OCCC(Cl)Cl; barrier 83.9 ± 0.4 kcal/mol; energy change +3.4 ± 0.4 kcal/mol
7. C=O.ClCCCl; barrier 100.6 ± 0.4 kcal/mol; energy change +21.8 ± 0.4 kcal/mol

Start: C=C=C(Br)OC.CC#CSOC
1. C=C=C(SOC)C(Br)(C=C)OC; barrier 36.1 ± 0.9 kcal/mol; energy change -37.9 ± 0.8 kcal/mol
2. C=C(OC)/C(Br)=[O+]\C.CC#C[S-]; barrier 38.3 ± 2.2 kcal/mol; energy change +1.6 ± 2.2 kcal/mol

Start: OC[C@H](Cl)[C@@H]1CO1
1. Cl.O=CCC1CO1; barrier 61.0 ± 0.5 kcal/mol; energy change +8.1 ± 0.5 kcal/mol
2. Cl.O/C=C/C1CO1; barrier 61.7 ± 0.5 kcal/mol; energy change +14.7 ± 0.5 kcal/mol
3. OC/C=C\OCCl; barrier 65.2 ± 0.5 kcal/mol; energy change -2.8 ± 0.5 kcal/mol
4. OC/C=C(/Cl)CO; barrier 66.0 ± 0.5 kcal/mol; energy change -8.8 ± 0.5 kcal/mol
5. Cl.OC/C=C1\CO1; barrier 67.2 ± 0.5 kcal/mol; energy change +26.4 ± 0.5 kcal/mol
6. C=C(Cl)C1CO1.O; barrier 71.8 ± 0.5 kcal/mol; energy change +12.0 ± 0.5 kcal/mol

Start: Cl[C@H]1C=C2CN[C@@H]1CO2
1. C=CNCC(=O)/C=C\Cl; barrier 19.0 ± 0.6 kcal/mol; energy change -48.2 ± 0.6 kcal/mol
2. C1=CC23C[NH+]2C1CO3.[Cl-]; barrier 24.0 ± 0.6 kcal/mol; energy change +14.7 ± 0.6 kcal/mol
3. O=C1CN[C@@H]2C[C@H]1[C@@H]2Cl; barrier 29.6 ± 2.1 kcal/mol; energy change -61.0 ± 0.6 kcal/mol
4. C=C(/C=C\Cl)OCC=N; barrier 38.1 ± 0.7 kcal/mol; energy change -35.0 ± 0.6 kcal/mol

Start: OC[C@H](Cl)[C@H]1CO1
1. CC(=O)C(Cl)CO; barrier 61.5 ± 2.1 kcal/mol; energy change -29.8 ± 0.5 kcal/mol
2. O=CCC(Cl)CO; barrier 62.1 ± 2.1 kcal/mol; energy change -23.8 ± 0.5 kcal/mol
3. C=O.ClCC1CO1; barrier 98.5 ± 0.5 kcal/mol; energy change +20.0 ± 0.5 kcal/mol